Calculated barriers (gas phase, no zero-point energy; closed-shell steps only)

# CCCB1C(Cl)CCN1C
* CCC[B-]1(Cl)C2CC[N+]21C, Ea = 48.3 ± 0.7 kcal/mol
* C=CCN(C)B(Cl)CCC, Ea = 52.4 ± 0.7 kcal/mol
* CCCB1C=CCN1C.Cl, Ea = 52.7 ± 0.7 kcal/mol
* C=CC(Cl)B(CCC)NC, Ea = 103.5 ± 0.7 kcal/mol
# C[C@H](N)[C@@H](CO)CNP
* C/C=C(/CO)CNP.N, Ea = 70.5 ± 0.7 kcal/mol
* C=C(CNP)C(C)N.O, Ea = 71.3 ± 0.6 kcal/mol
* C=O.CC(N)CCNP, Ea = 87.9 ± 0.7 kcal/mol
* CC=N.OCCCNP, Ea = 103.9 ± 0.6 kcal/mol
# C=C(C)C#[N+]COC
* C=O.C=[N+]=CC(=C)C, Ea = 27.1 ± 0.6 kcal/mol
* C=C(C#N)C[O+](C)C, Ea = 50.0 ± 0.6 kcal/mol
* C=[O+]CN=C=C(C)C, Ea = 63.7 ± 0.7 kcal/mol
* C/[O+]=C/N=C=C(C)C, Ea = 66.4 ± 0.7 kcal/mol
* C=C(C)C1=[NH+]COC1, Ea = 74.3 ± 2.1 kcal/mol
# F/C=C\C1CN1
* C=[NH+][CH-]/C=C\F, Ea = 46.9 ± 0.5 kcal/mol
* N=C/C=C\CF, Ea = 62.0 ± 2.0 kcal/mol
* F/C=C\C1[CH-][NH2+]1, Ea = 66.4 ± 0.4 kcal/mol
* NCC=C=CF, Ea = 66.5 ± 0.4 kcal/mol
* FC1[CH-]C2C[NH+]12, Ea = 66.8 ± 0.4 kcal/mol